Lowest calculated barriers found (gas phase, no zero-point energy; relative to separate molecules; from a machine-learned potential, ±4 kJ/mol)

reaction, barrier, reaction energy (kJ/mol)
NC1=NCC1=S.NC[C@@H](F)[C@]12[CH-][S+]1O2 >> NC[C@@H](F)[C@@]1([C@@]2(N)N=CC2=S)CSO1  193  -65